Isomers by computed energy, kJ/mol (gas phase, electronic energies; best shapes found; ±2 kJ/mol)

| isomer | energy |
|---|---|
| C/N=C(/OC)N(C)C | 0 |
| C=NC(C)(NC)OC | 20 |
| COC1(C)N(C)N1C | 136 |
| C[N-]/[N+](C)=C(\C)OC | 201 |

---

| isomer | energy |
|---|---|
| CNC(C)(O)C(C)=O | 0 |
| C=C(O)C(C)(O)NC | 58 |
| CN[C@@]1(C)O[C@@]1(C)O | 76 |

---

| isomer | energy |
|---|---|
| CC1=CCON=C1C | 0 |
| C=C1NOCC=C1C | 43 |
| CC1=C(C)NOC=C1 | 44 |
| CC1=C(C)N2OC2C1 | 46 |
| C=C/C(C)=C(/C)N=O | 86 |

---

| isomer | energy |
|---|---|
| C=C=NC(=N)/N=C(\C)CC | 0 |
| C=C=N/C(N)=N/C(=C)CC | 0 |
| C=C=N[C@@H](N)/N=C1/C[C@H]1C | 136 |